Addition, calculated (gas phase, electronic energies; relative to separate molecules; closed-shell steps only; from a machine-learned potential)

reaction energy in kJ/mol
NC(C=O)C=S.SC1=C2CN2O1 → N[C@H](C=S)[C@H](O)[C@]12CN1OC2=S: -320 ± 4
NCC(=O)CP.S=C1BOC1 → NCC(CP)OB1OCC1=S: -203 ± 3
C[Si](N)(O)N=O.N/C(O)=C(\N)S → C[Si@](N)(O)NO[C@@](N)(S)C(=N)O: -170 ± 9
C=C1PC=C1Br.CNOC(O)=S → C=C1PCC1(Br)SC(=O)ONC: -111 ± 4
C/C=C1\CSS1.O=NC1CCS1 → C[C@H](O/N=C1\CCS1)[C@@H]1CSS1: -156 ± 4
CCCNS.N#CC=O → CCCNSC(O)C#N: -89 ± 3
C#CCF.O=C1CCCN1 → C=C(CF)OC1=NCCC1: -73 ± 3
CCO/C=C/S.CN1SC1=O → CCO[C@H](C=S)O[C@@H]1SN1C: -21 ± 3
C/C=N\C=O.N=N/C(Cl)=C/N → C/C=N\[C@H](O)[C@@](Cl)(C=N)N=N: +5 ± 3
COC(=O)CS.O=CSC=S → COC(=O)CSC(O)SC=S: -42 ± 3
C=CC(S)CC.C=NN=C → C=NN(C)C/C=C(\S)CC: -71 ± 3
C/N=C\C(=O)Br.CN1CC1=N → C=N[C@H](N[C@H]1CN1C)C(=O)Br: -99 ± 3
NC(=S)/N=C\P.S=C1CN=CS1 → N=C(/N=C\P)SSC1CN=CS1: -34 ± 4
C/C=N/C1CS1.O=C=C1CCO1 → C[C@H](/N=C1\CS1)[C@]1(C=O)CCO1: -137 ± 4
C=C(Cl)[C-]1C2O[S+]12.C=C1CCO1 → CC(Cl)(CC1=CCO1)[C-]1C2O[S+]12: -88 ± 4
C/C=N\C(=O)O.O=C(F)C1=NN(S)S1 → CCN(SN1N=C(C(=O)F)S1)C(=O)O: -100 ± 4
CC1=NC1C=N.ON=C=CBr → CC1=C(C=N)N1C(Br)/C=N\O: -55 ± 3
C=C1CSSC1.S=C1CSC1S → CC1(SC2SCC2=S)CSSC1: -101 ± 4
C=CONCF.NCc1nc(Cl)co1 → CC(ONCF)N1C(Cl)=CO/C1=C\N: +2 ± 4
C#CC(C)(N)N.FC(S)C1CC1 → C=C(SC(F)C1CC1)C(C)(N)N: -158 ± 4
C=C/N=C(/F)Cl.COC(N)PBr → COC(NCC/N=C(/F)Cl)PBr: -62 ± 4
CCNC1=CC1.N=C(O)SN → CCNC1(C(N)(O)SN)C=C1: -33 ± 3
C[C@]1(F)C[C@H]1Cl.O=C[SiH2]Cl → O[C@H](C[C@]1(F)C[C@H]1Cl)[SiH2]Cl: -84 ± 3
COC(=O)CP.CP1OCCS1 → COC(O)(CP)CP1OCCS1: +24 ± 4
C=CC(S)CC.C=NN=C → C=CC(S)(CC)CNN=C: -70 ± 3